Calculated relative energies of isomers, kcal/mol (gas phase, no zero-point energy; best shapes found; machine-learned potential, ±0.6 kcal/mol)

CS(=O)(=O)c1ccc[nH]1  0.0
CS(=O)(=O)C1C=CC=N1  15.8
CS(=O)(=O)C1=NCC=C1  17.5
O=S1(=O)CC12CC=CN2  42.9
C=S(=O)(O)c1ccc[nH]1  47.6